Computed activation energies (gas phase, no zero-point energy; ±0.7 kcal/mol)

N[C@]12C=NCN(N1)[C@H](Br)N2

| product | barrier (kcal/mol) |
|---|---|
| N=CN1CN=CC(N)=[NH+]1.[Br-] | 19.2 |
| NC1=CN=CN(N)C(Br)N1 | 69.1 |
| N=C1C=NCN(N)C(Br)N1 | 82.5 |